Isomers, calculated energies in kcal/mol (electronic energies, gas phase; best shapes found; from a machine-learned potential, ±1.1 kcal/mol)

C=CCN(C)/C=C/c1ccncc1  0
C=C[CH-]/[N+](C)=C\Cc1ccncc1  24
C=CC[N+](=C)CC=C1C=C[N-]C=C1  62